Calculated reaction energies (electronic energies, gas phase; reactants and products apart; closed-shell steps only; from a machine-learned potential, ±0.8 kcal/mol)

product, reaction energy (kcal/mol)

Reactions of C=CCc1cccc(CC(=O)O)c1
C=CCc1cccc(C)c1.O=C=O	-6.2
C=CCC1=CCC2OC(=O)CC2=C1	25.2

* * *

Reactions of O=[N+]([O-])c1cccc(F)c1
O=NOc1cccc(F)c1	1.0
[O-][N+]1=C2C=CC=C(F)C2O1	56.4
[O-][N+]1=C2C=C(F)C=CC2O1	56.2
O=[N+]1C2=CC=C[C@]([O-])(F)[C@H]21	119.8

* * *

Reactions of O=CCC(=O)/N=C\CO
O=CC/C(O)=N/C=C\O	-1.7
O=CCC1(O)N=CCO1	-6.9

* * *

Reactions of C[C@@]1(Br)[Si@H](C=O)[C@]1(C)C=O
CC1=CO[Si@@H](C=O)[C@@]1(C)Br	-49.5
CC(=C=O)C(C)(Br)[SiH2]C=O	-9.3
C[C@@]1(Br)/[Si](=C\O)[C@]1(C)C=O	22.9
C=C(C=O)C(C)(Br)/[SiH]=C/O	11.6

* * *

Reactions of C[SiH](O)CO.N=C=CCCN
C[Si](O)(CO)N/C=C\CCN	-54.3
C[SiH](CO)OC(=N)CCCN	-34.3
C[Si](O)(CO)/C(N)=C\CCN	-37.2

* * *

Reactions of CC(=O)Nc1ccc(P(C)C)cc1
C/C(O)=N\c1ccc(P(C)C)cc1	10.3
C=C=O.CP(C)c1ccc(N)cc1	38.0
C.CP(C)c1ccc(N=C=O)cc1	14.8

* * *

Reactions of C=P.CC(C)c1ccccc1
CC(C)C1=C[C@H]2C=C[C@@H]1PC2	-8.3
CC(C)[C@@]12C=C[C@@H](C=C1)CP2	-6.0
CC(C)C1=C[C@H]2C=C[C@@H]1CP2	-8.2
CC(C)=C1C=CC=CC1CP	5.0
C=PC1(C(C)C)C=CC=CC1	10.0

* * *

Reactions of C/C(=C\CCS)C(C)Br
Br.C=C/C(C)=C/CCS	20.3